Computed reactant, transition state and product (gas phase, electronic energies; ±2 kJ/mol)

CS[C@]12ON[C@H]1O2 → CSC(=O)/C=[NH+]\[O-]

Reactant (Å):
C -1.146 1.238 1.321
S 0.326 1.681 0.374
C 0.537 0.180 -0.477
O -0.530 -0.359 -1.242
N 0.070 -1.716 -1.075
C 1.171 -1.116 -0.345
O 1.757 -0.060 -1.141
H -1.413 2.123 1.892
H -0.928 0.420 2.003
H -1.959 0.972 0.654
H 0.369 -1.973 -2.016
H 1.787 -1.640 0.365

Transition state (Å), 55 kJ/mol above it:
C -1.188 1.162 1.168
S 0.331 1.750 0.392
C 0.782 0.306 -0.502
O -0.478 -0.352 -1.268
N 0.072 -1.598 -0.850
C 1.087 -1.095 -0.163
O 1.856 0.282 -1.226
H -1.483 1.932 1.877
H -1.005 0.235 1.706
H -1.966 1.018 0.426
H 0.126 -2.303 -1.574
H 1.908 -1.587 0.327

Product (Å), at -155 kJ/mol:
C -0.986 0.974 1.125
S 0.406 1.798 0.330
C 1.351 0.512 -0.398
O -1.232 -0.617 -1.334
N -0.269 -1.301 -0.897
C 0.883 -0.895 -0.425
O 2.451 0.759 -0.845
H -1.405 1.716 1.800
H -0.645 0.125 1.710
H -1.723 0.668 0.390
H -0.392 -2.316 -0.934
H 1.602 -1.670 -0.208

Bond lengths, start to saddle to product (Å; atoms in order): C3–O4 1.42, 1.62, 2.97; C6–O7 1.45, 1.90, 2.32